Loss of water: 25 computed examples (gas phase, electronic energies; closed-shell steps only)

(barrier; kcal/mol)
O/C=C/C1C=CCN1O → O.O/C=C/C1=NCC=C1: 57.4 ± 0.7
NCC(=O)CC(O)Cl → NCC(=O)/C=C/Cl.O: 67.2 ± 0.6
CSCC(=O)CC(O)CC(=O)O → CSCC(=O)/C=C/CC(=O)O.O: 61.3 ± 0.8
CCN(CC)CC(C)O → CCN1CCC(C)C1.O: 103.7 ± 2.1
O/C=C/C1C=CCN1O → O.O/C=C/C1C=CC=N1: 57.4 ± 0.6
OCC1CNN1 → C=C1CNN1.O: 77.8 ± 0.4
C#CCC(=O)CCO → C#CCC(=O)C=C.O: 57.2 ± 0.3
CC#CCC(=O)CC(O)NC(C)=O → CC#CCC(=O)C/C=N/C(C)=O.O: 61.1 ± 0.9
CC(=O)NC(O)CC(=O)CBr → CC(=O)/N=C/CC(=O)CBr.O: 58.3 ± 0.8
NCC(=O)CCO → C=CC(=O)CN.O: 57.3 ± 0.5
C=CCC(O)CC(=O)CS → C=C/C=C\CC(=O)CS.O: 76.7 ± 0.7
CSCC(=O)CC(O)CC(=O)O → CSCC(=O)CC(O)C=C=O.O: 82.5 ± 0.8
CCC(=O)CC(O)C=O → CCC(=O)/C=C/C=O.O: 61.3 ± 0.4
O=C(CCCO)CC(O)S → O.O=C(CC=S)CCCO: 35.6 ± 0.7
C/C=C(\S)ONC1(O)CC1 → C/C=C(\S)ON=C1CC1.O: 67.1 ± 0.7
CC1=C[C@H](O)C[C@H]1C → CC1=CC=CC1C.O: 65.1 ± 0.3
CCCC(N)(O)C=O → CCCC(=N)C=O.O: 58.0 ± 0.6
CC1=NCC1(C)N(O)S → CC1=NCC1(C)N=S.O: 38.7 ± 0.6
O=C(CBr)CC(O)[SiH3] → O.O=C(/C=C/[SiH3])CBr: 60.0 ± 0.6
CCOCC(O)S → CCOCC=S.O: 39.1 ± 0.5
CCCCCC(O)O → CCCCCC=O.O: 47.4 ± 0.3
C#CCC(O)CC(=O)CC(C)(C)C → C#CC/C=C/C(=O)CC(C)(C)C.O: 57.6 ± 0.5
O=C(COc1ccccc1)CC(O)O → O.O=C(/C=C/O)COc1ccccc1: 64.4 ± 0.6
CC(O)(Br)/C=C/C#N → CC(Br)=C=CC#N.O: 79.3 ± 0.6
CC(=O)CC(O)CF → CC(=O)C/C=C/F.O: 78.4 ± 0.6